Computed activation energies (gas phase, no zero-point energy; closed-shell steps only; machine-learned potential)

Reactions of CC(=O)ONC(C(N)=O)C(=O)O

| product | barrier (kJ/mol) |
|---|---|
| CC(=O)O.N=C(C(N)=O)C(=O)O | 131 ± 4 |
| CC(=O)O.N=C=O.N=CC(=O)O | 213 ± 4 |
| CC(=O)ONC=C(O)O.N=C=O | 227 ± 4 |
| CC(=O)ON/C(C(=O)O)=C(\N)O | 235 ± 4 |
| CC(=O)NC(=O)C(NO)C(=O)O | 289 ± 4 |

Reactions of NC(C(=O)O)c1cccs1

| product | barrier (kJ/mol) |
|---|---|
| N/C=C1/CC=CS1.O=C=O | 172 ± 3 |
| OC1(O)NC1c1cccs1 | 291 ± 3 |
| NCc1cccs1.O=C=O | 320 ± 3 |
| O.O=C1NC1c1cccs1 | 326 ± 3 |
| NC(=C=O)c1cccs1.O | 336 ± 3 |
| N=CC(=O)O.c1ccsc1 | 370 ± 9 |

Reactions of O=C(O)C(N[SiH3])c1ccc(F)cc1

| product | barrier (kJ/mol) |
|---|---|
| FC1=CC/C(=C/N[SiH3])C=C1.O=C=O | 217 ± 4 |
| O=C(O)[C@H]1N[SiH2][C@@H]2C=C(F)CC=C12 | 263 ± 4 |
| Fc1ccc(/C=N/[SiH3])cc1.O.[C-]#[O+] | 289 ± 4 |
| Fc1ccc(/C=N\[SiH3])cc1.O.[C-]#[O+] | 297 ± 4 |
| Fc1ccc(CN[SiH3])cc1.O=C=O | 323 ± 4 |

Reactions of O=C(O)CC(NOC(F)(F)F)C(=O)O

| product | barrier (kJ/mol) |
|---|---|
| O=C1OC(O)(O)CC1NOC(F)(F)F | 191 ± 4 |
| C=C(O)O.O=C(O)/C=N\OC(F)(F)F | 243 ± 4 |
| O=C(O)CNC(OC(F)(F)F)C(=O)O | 312 ± 4 |
| O=C(O)CCNOC(F)(F)F.O=C=O | 324 ± 4 |
| CC(NOC(F)(F)F)C(=O)OC(=O)O | 456 ± 4 |

Reactions of C=CC(N)C(=O)O

| product | barrier (kJ/mol) |
|---|---|
| C/C=C/N.O=C=O | 171 ± 2 |
| NC1CCOC1=O | 311 ± 2 |
| C=CCN.O=C=O | 327 ± 2 |
| C#C.NC=C(O)O | 348 ± 2 |

Reactions of CNC(C(=O)O)C(F)F

| product | barrier (kJ/mol) |
|---|---|
| CN/C=C/F.F.O=C=O | 245 ± 3 |
| C=N.OC(O)=CC(F)F | 297 ± 3 |
| CNC(=C(O)O)C(F)F | 306 ± 3 |
| CN1C(C(F)F)C1(O)O | 307 ± 3 |
| C/N=C/C(F)F.O.[C-]#[O+] | 310 ± 3 |
| CNCC(F)F.O=C=O | 330 ± 3 |
| CNC(=C=O)C(F)F.O | 354 ± 3 |
| C/N=C/C(=O)O.FCF | 485 ± 3 |

Reactions of COc1ccc(NC(C(=O)O)[N+](=O)[O-])cc1

| product | barrier (kJ/mol) |
|---|---|
| COc1ccc([N+](=O)[O-])cc1.N=CC(=O)O | 402 ± 10 |

Reactions of COC(NF)C(=O)O

| product | barrier (kJ/mol) |
|---|---|
| COC=N.F.O=C=O | 136 ± 2 |
| COC(=N)C(=O)O.F | 199 ± 2 |
| CO.O=C(O)/C=N\F | 241 ± 2 |
| COC1N(F)C1(O)O | 254 ± 2 |
| C=O.OC(O)=CNF | 312 ± 3 |

Reactions of C=CNC(C(=O)O)S(C)=O

| product | barrier (kJ/mol) |
|---|---|
| C=C/N=C/C(=O)O.CSO | 83 ± 3 |
| C=CN/C(=C(\[O-])O)[S+](C)O | 170 ± 3 |
| C=CNC(C(=O)O)[S+]([CH2-])O | 220 ± 3 |
| C=CNC1[S+]([CH2-])OC1(O)O | 254 ± 3 |
| [CH2-][S+]1OC(C)NC1C(=O)O | 256 ± 3 |
| C[S+](/C=C(/[O-])O)OCC=N | 295 ± 3 |
| C=CNC(=C(O)O)S(C)=O | 301 ± 3 |
| [CH2-][S+]1OCCNC1C(=O)O | 357 ± 3 |

Reactions of COC(N)C(=O)O

| product | barrier (kJ/mol) |
|---|---|
| CO.N=CC(=O)O | 241 ± 2 |
| COC=N.O.[C-]#[O+] | 260 ± 2 |
| NC1OCC1(O)O | 366 ± 2 |

Reactions of C=CCNC(C(=O)O)c1ccncc1

| product | barrier (kJ/mol) |
|---|---|
| C=CCNCc1ccncc1.O=C=O | 328 ± 4 |

Reactions of C=C(C)C(NNC(C)=O)C(=O)O

| product | barrier (kJ/mol) |
|---|---|
| CC1=NNC(C(=O)O)C(C)(C)O1 | 202 ± 4 |
| C=C(C)C1NN=C(C)OC1(O)O | 205 ± 4 |
| C.C=C(C)C(NN=C=O)C(=O)O | 370 ± 4 |